Calculated relative energies of isomers, kcal/mol (gas phase, no zero-point energy; best shapes found; ±0.6 kcal/mol)

isomer,energy
C/C=C1/CCCCC1C,0
C=CCC/C(=C\C)CC,22
C=CCC(C)C(=C)CC,22

isomer,energy
CC1=NCSC1N,0
C=NC(C)(N)C=S,25
C=NC(C)([NH3+])[C-]=S,80

isomer,energy
NC(O)COP(=O)(O)O,0
NC1COP(O)(O)(O)O1,12
OC1COP(O)(O)(O)N1,18

isomer,energy
CC(C)C(O)COP(=O)(O)O,0
CC(C)C(O)C[OH+]P(=O)([O-])O,27
CC1CO[PH](O)(O)OCC1O,52